Reactions found by calculation (gas phase, electronic energies; products apart; machine-learned potential)

C[CH2:1][CH2:2][S:3]C#[C:4]CCO>>C[CH:1]=[CH2:2].OCC[CH:4]=C=[S:3]
broken C1–H5, C2–S3; formed C4–H5
barrier 43.1 ± 0.6 kcal/mol; ΔE +14.0 ± 0.6 kcal/mol

CCCS[C:1]#C[CH2:2][CH2:3][OH:4]>>CCCS[CH:1]=C=[CH2:2].[CH2:3]=[O:4]
broken C2–C3, O4–H5; formed C1–H5
barrier 47.4 ± 0.6 kcal/mol; ΔE +21.3 ± 0.6 kcal/mol

OCC[C:2]#CSCC[CH3:1]>>OCC[CH:2]1[C]SCC[CH2:1]1
broken C1–H3; formed C1–C2, C2–H3
barrier 66.2 ± 0.6 kcal/mol; ΔE +11.0 ± 0.6 kcal/mol

CCCSC#C[CH2:1][CH2:2][OH:3]>>CCCSC#C[CH:1]=[CH2:2].[OH2:3]
broken C1–H4, C2–O3; formed O3–H4
barrier 67.3 ± 0.6 kcal/mol; ΔE +11.0 ± 0.6 kcal/mol

CCCSC#[C:1][CH2:2][CH2:3][OH:4]>>CCCS[C][CH:1]=[CH2:2].[CH2:3]=[O:4]
broken C2–C3, O4–H5; formed C1–H5
barrier 72.1 ± 2.1 kcal/mol; ΔE +50.9 ± 0.6 kcal/mol